Calculated reaction energies (gas phase, electronic energies; relative to separate molecules; products apart, ions in contact; closed-shell steps only)

Reactant: C[SiH]1C=NC1.O=c1ocns1
Product: C[Si@@H]1C=N[C@H]1[C@@H]1NSC(=O)O1
Reaction energy: -12.0 ± 0.8 kcal/mol

Reactant: C[SiH]1C=NC1.O=c1ocns1
Product: C[Si]1(N2COC(=O)S2)C=NC1
Reaction energy: -29.2 ± 0.8 kcal/mol

Reactant: C[SiH]1C=NC1.O=c1ocns1
Product: C[Si@@H]1C=N[C@@H]1[C@@]1(O)OC=NS1
Reaction energy: -3.2 ± 0.8 kcal/mol

Reactant: C[SiH]1C=NC1.O=c1ocns1
Product: C[Si]1=CN(C2(O)OC=NS2)C1
Reaction energy: 22.1 ± 0.8 kcal/mol

Reactant: C[SiH]1C=NC1.O=c1ocns1
Product: C[SiH]1C/N=C\C(=O)S/N=C\O1
Reaction energy: -38.3 ± 0.8 kcal/mol

Reactant: C[SiH]1C=NC1.O=c1ocns1
Product: C[C@@]1(O[Si@H]2C=NC2)OC=NS1
Reaction energy: -22.7 ± 0.8 kcal/mol


Reactant: C=C(C)C1CN1.C=CC=C
Product: C[C@@]1([C@H]2CN2)CC=CCC1
Reaction energy: -42.1 ± 0.7 kcal/mol

Reactant: C=C(C)C1CN1.C=CC=C
Product: C=C[C@@H](C)CC(=C)[C@@H]1CN1
Reaction energy: -19.9 ± 0.7 kcal/mol

Reactant: C=C(C)C1CN1.C=CC=C
Product: C=C[C@@H]1C[C@@H](C(=C)C)CN1
Reaction energy: -42.1 ± 0.7 kcal/mol


Reactant: CC1=C(O)[C@@H](N)[C@H](C)[C@H]1CF
Product: C[C@@H]1[C@@H](CF)[C@H](C)C(=O)[C@H]1N
Reaction energy: -9.3 ± 0.8 kcal/mol

Reactant: CC1=C(O)[C@@H](N)[C@H](C)[C@H]1CF
Product: CC1=CC(O)=C(C)C1CF.N
Reaction energy: 12.8 ± 0.8 kcal/mol

Reactant: CC1=C(O)[C@@H](N)[C@H](C)[C@H]1CF
Product: C[C@@H]1[C@@H](CF)[C@H](C)[C@@]2(O)N[C@@H]12
Reaction energy: 12.8 ± 0.8 kcal/mol


Reactant: PO[C@@]12C[C@@H]1N2
Product: C=CC(=N)OP
Reaction energy: -58.7 ± 0.4 kcal/mol

Reactant: PO[C@@]12C[C@@H]1N2
Product: C=C(C=N)OP
Reaction energy: -47.2 ± 0.4 kcal/mol

Reactant: PO[C@@]12C[C@@H]1N2
Product: O=C1CC1NP
Reaction energy: -26.9 ± 0.4 kcal/mol

Reactant: PO[C@@]12C[C@@H]1N2
Product: C=CN[C]OP
Reaction energy: -24.6 ± 0.4 kcal/mol


Reactant: Cl.c1cc(C2CN2)ccn1
Product: Cl[C@@H]1C=C([C@H]2CN2)C=CN1
Reaction energy: 6.4 ± 0.7 kcal/mol

Reactant: Cl.c1cc(C2CN2)ccn1
Product: NC(CCl)c1ccncc1
Reaction energy: -28.1 ± 0.7 kcal/mol

Reactant: Cl.c1cc(C2CN2)ccn1
Product: Cl[C@@]1([C@@H]2CN2)C=CN=CC1
Reaction energy: 15.2 ± 0.7 kcal/mol

Reactant: Cl.c1cc(C2CN2)ccn1
Product: Cl[C@@H]1CC([C@@H]2CN2)=CC=N1
Reaction energy: 12.7 ± 0.7 kcal/mol

Reactant: Cl.c1cc(C2CN2)ccn1
Product: Cl[C@@H]1CN=CC=C1[C@@H]1CN1
Reaction energy: 12.8 ± 0.7 kcal/mol

Reactant: Cl.c1cc(C2CN2)ccn1
Product: Cl[C@@H]1CN=CC=C1[C@H]1CN1
Reaction energy: 14.7 ± 0.7 kcal/mol

Reactant: Cl.c1cc(C2CN2)ccn1
Product: C1=[N+]=CCC(C2CN2)=C1.[Cl-]
Reaction energy: 54.6 ± 0.9 kcal/mol


Reactant: COC(=O)C1CN1.NO
Product: CO[C@@](O)(NO)[C@H]1CN1
Reaction energy: 1.4 ± 0.6 kcal/mol

Reactant: COC(=O)C1CN1.NO
Product: CO[C@@](O)(ON)[C@H]1CN1
Reaction energy: 1.1 ± 0.6 kcal/mol

Reactant: COC(=O)C1CN1.NO
Product: CO.O=C(NO)C1CN1
Reaction energy: 3.0 ± 0.6 kcal/mol


Reactant: CN(C)C.SC1CN1
Product: C1=NC1.CN(C)C.S
Reaction energy: 27.2 ± 0.6 kcal/mol


Reactant: C=P(C)(C)C.CSC1CN1
Product: CSC1CN1P(C)(C)(C)C
Reaction energy: -8.8 ± 0.7 kcal/mol

Reactant: C=P(C)(C)C.CSC1CN1
Product: CSC1CCP(C)(C)(C)N1
Reaction energy: -45.7 ± 0.7 kcal/mol

Reactant: C=P(C)(C)C.CSC1CN1
Product: C=P(C)(C)CC(CN)SC
Reaction energy: -33.3 ± 0.7 kcal/mol

Reactant: C=P(C)(C)C.CSC1CN1
Product: CP(C)C.CSC1(C)CN1
Reaction energy: -30.3 ± 0.7 kcal/mol